Calculated reaction energies (gas phase, electronic energies; reactants and products apart; closed-shell steps only; from a machine-learned potential, ±0.6 kcal/mol)

Reactant: C[C@H](N)[C@@](C)(O)C(S)=C=S
Product: CC(=O)C(C)N.SC#CS
Reaction energy: 32 kcal/mol

Reactant: C[C@H](N)[C@@](C)(O)C(S)=C=S
Product: C[C@H](N)[C@@](C)(O)[C@@H]1SC1=S
Reaction energy: -4 kcal/mol

Reactant: C[C@H](N)[C@@](C)(O)C(S)=C=S
Product: C[C@H](N)[C@@](C)(O)C(=S)C=S
Reaction energy: -1 kcal/mol

Reactant: C[C@H](N)[C@@](C)(O)C(S)=C=S
Product: C[C@H](N)[C@@]1(C)OC(S)=C1S
Reaction energy: 11 kcal/mol

---

Reactant: C=C(C)C(C)(C)C(=C)C
Product: C=C1CC(C)(C)C1(C)C
Reaction energy: 2 kcal/mol

Reactant: C=C(C)C(C)(C)C(=C)C
Product: CC1=CC(C)(C)C1(C)C
Reaction energy: 3 kcal/mol

---

Reactant: C=CC1=NC1C.CC#CC(N)Cl
Product: CC(=C=C(N)Cl)CCC1=NC1C
Reaction energy: -26 kcal/mol

---

Reactant: N[C@]1(Cl)C[C@H]1C(=O)Cl
Product: NC1(Cl)CC=C(Cl)O1
Reaction energy: -1 kcal/mol

Reactant: N[C@]1(Cl)C[C@H]1C(=O)Cl
Product: NC(Cl)(Cl)CC=C=O
Reaction energy: 3 kcal/mol

Reactant: N[C@]1(Cl)C[C@H]1C(=O)Cl
Product: Cl.N=C(Cl)CC=C=O
Reaction energy: 13 kcal/mol

Reactant: N[C@]1(Cl)C[C@H]1C(=O)Cl
Product: Cl.N=C1CC1C(=O)Cl
Reaction energy: 27 kcal/mol

Reactant: N[C@]1(Cl)C[C@H]1C(=O)Cl
Product: N/C(Cl)=C/C=C(\O)Cl
Reaction energy: 5 kcal/mol

Reactant: N[C@]1(Cl)C[C@H]1C(=O)Cl
Product: Cl.NC1(Cl)CC1=C=O
Reaction energy: 39 kcal/mol

---

Reactant: CCC1=NC(C)CCC1
Product: C=CCCCC(=N)CC
Reaction energy: 19 kcal/mol

Reactant: CCC1=NC(C)CCC1
Product: C/C=C1/CCCC(C)N1
Reaction energy: 3 kcal/mol

Reactant: CCC1=NC(C)CCC1
Product: C=CCC(CC)/N=C/C
Reaction energy: 23 kcal/mol

---

Reactant: C=C=C(N)C(=O)C(=C)C
Product: C=C1CC(C)=C([O-])C1=[NH2+]
Reaction energy: -20 kcal/mol

Reactant: C=C=C(N)C(=O)C(=C)C
Product: C=C=C=N.CC(C)=C=O
Reaction energy: 40 kcal/mol